Easiest computed reactions found for C=C=CS, by partner (gas phase, electronic energies; reactants and products apart; closed-shell steps only)

| partner | products | barrier (kcal/mol) | reaction energy (kcal/mol) |
|---|---|---|---|
| ozone | C=C1OOOC1S | 2.1 ± 0.5 | -68.7 ± 0.5 |
| diazomethane | SC=C1CN=NC1 | 13.0 ± 0.5 | -49.2 ± 0.5 |
| imidazole | C=C1[C@H](S)[C@H]2C=N[C@@H]1N2 | 22.4 ± 0.6 | -14.9 ± 0.6 |
| boron trifluoride | C=C(B(F)F)C(F)S | 25.6 ± 0.6 | 4.2 ± 0.6 |
| hydrogen chloride | C=CC(S)Cl | 26.6 ± 0.4 | -27.1 ± 0.3 |
| furan | C=C(C=S)C1C=COC1 | 29.6 ± 0.7 | -24.9 ± 0.6 |
| phenol | C=C1[C@@H]2C=C[C@@](O)(C=C2)[C@H]1S | 31.4 ± 0.9 | -12.3 ± 0.8 |
| methanethiol | C=CC(S)SC | 31.6 ± 2.0 | -34.2 ± 0.4 |
| water | C=C(O)CS | 49.1 ± 0.4 | -30.7 ± 0.3 |
| trimethylamine | C=C=CSC.CNC | 62.2 ± 0.6 | -4.8 ± 0.6 |